Calculated reactions, lowest barriers found (gas phase, no zero-point energy; relative to the pair in contact; products in contact; ±0.8 kcal/mol)

Start: CC(=O)N=[N+]=[N-].O=P([O-])(O)O
1. CC(=O)OP(=O)([O-])O.[N-]=[N+]=N; Ea = 12.4 kcal/mol, energy change -10.5 kcal/mol
2. CC(=O)N1N=NOP1([O-])(O)O; Ea = 44.2 kcal/mol, energy change 33.1 kcal/mol  ([3+2] cycloaddition)
3. O=C1CNN=N1.O=P([O-])(O)O; Ea = 50.2 kcal/mol, energy change -11.7 kcal/mol


Start: CS(=O)CC(=O)N=[N+]=[N-].C[S-]
1. CS.CS(=O)/C=C(\[O-])N=[N+]=[N-]; Ea = 3.9 kcal/mol, energy change -3.4 kcal/mol  (hydrogen transfer between molecules)
2. CS/N=N\N=C(/[O-])CS(C)=O; Ea = 16.8 kcal/mol, energy change -13.7 kcal/mol  (addition)


Start: C[O-].N#CCCC(=O)N=[N+]=[N-]
1. COC(=O)CCC#N.[N-]=[N+]=[N-]; Ea = 4.2 kcal/mol, energy change -41.1 kcal/mol  (substitution at carbon)


Start: O=N[O-].[N-]=[N+]=NC(=O)CC1CC1
1. O=NOC(=O)CC1CC1.[N-]=[N+]=[N-]; Ea = 13.5 kcal/mol, energy change 11.0 kcal/mol  (substitution at carbon)